Computed reactions and their energies (gas phase, electronic energies; relative to separate molecules; from a machine-learned potential, ±4 kJ/mol)

reactant: O=[C:2]=N[CH2:1]c1ccccc1.c1c[cH:3][cH:4]o1
product: O=[C:2](/N=[CH:1]/c1ccccc1)[CH:3]1C=CO[CH2:4]1
bonds: broken C1–H5; formed C2–C3, H5–C4
reaction energy: 0 kJ/mol

* * *

reactant: O=[C:2]=[N:1]CC1CCC1.c1c[cH:4]o[cH:3]1
product: O=[C:2]1[N:1](CC2CCC2)[C@@H:4]2C=C[C@H:3]1O2
bonds: formed N1–C4, C2–C3
reaction energy: 19 kJ/mol

reactant: O=[C:2]=N[CH2:1]C1CCC1.c1c[cH:3][cH:4]o1
product: O=[C:2](/N=[CH:1]/C1CCC1)[CH:3]1C=CO[CH2:4]1
bonds: broken C1–H5; formed C2–C3, H5–C4
reaction energy: 15 kJ/mol

* * *

reactant: O=[C:2]=N[CH2:1]c1cccs1.c1c[cH:3][cH:4]o1
product: O=[C:2](/N=[CH:1]\c1cccs1)[CH:4]1OC=C[CH2:3]1
bonds: broken C1–H5; formed C2–C4, H5–C3
reaction energy: 10 kJ/mol

reactant: O=C=N[CH2:1]c1scc[cH:2]1.c1c[cH:3][cH:4]o1
product: O=C=N/[CH:1]=C1\SC=C[C@@H:2]1[C@H:3]1C=CO[CH2:4]1
bonds: broken C1–H5; formed C2–C3, H5–C4
reaction energy: 35 kJ/mol

* * *

reactant: CO[CH2:1]N=[C:2]=O.c1c[cH:3][cH:4]o1
product: CO/[CH:1]=N\[C:2](=O)[CH:3]1C=CO[CH2:4]1
bonds: broken C1–H5; formed C2–C3, H5–C4
reaction energy: -14 kJ/mol

reactant: CO[CH2:1]N=[C:2]=O.c1c[cH:3][cH:4]o1
product: CO/[CH:1]=N\[C:2](=O)[CH:4]1OC=C[CH2:3]1
bonds: broken C1–H5; formed C2–C4, H5–C3
reaction energy: -13 kJ/mol

reactant: O=C=NCO[CH3:1].c1c[cH:3]o[cH:2]1
product: O=C=NCO[CH2:1][CH:2]1C=C[CH2:3]O1
bonds: broken C1–H4; formed C1–C2, H4–C3
reaction energy: -17 kJ/mol

reactant: O=[C:2]=[N:1]CO[CH3:3].c1c[cH:4][cH:5]o1
product: O=[C:2]1[NH:1]CO[CH2:3][C@@H:5]2OC=C[C@H:4]12
bonds: broken C3–H6; formed N1–H6, C2–C4, C3–C5
reaction energy: -62 kJ/mol

* * *

reactant: O=[C:2]=N[CH2:1]c1ccc(F)cc1.c1c[cH:3][cH:4]o1
product: O=[C:2](/N=[CH:1]\c1ccc(F)cc1)[CH:4]1OC=C[CH2:3]1
bonds: broken C1–H5; formed C2–C4, H5–C3
reaction energy: 13 kJ/mol

* * *

reactant: N[NH2:2].O=[C:1]=NCC1CC1
product: N[NH2+:2]/[C:1]([O-])=N/CC1CC1
bonds: formed C1–N2
reaction energy: 21 kJ/mol